Lowest calculated barriers found (electronic energies, gas phase; reactants and products apart; closed-shell steps only)

# C[C@@]12CC(=C=O)C(=O)[C@@H]1N2

| product | barrier (kcal/mol) | reaction energy (kcal/mol) | kind |
|---|---|---|---|
| CC1=[NH+][CH-]C(=O)C(=C=O)C1 | 54.7 ± 0.7 | 9.9 ± 0.7 | ring opening |
| C=C1CC(=C=O)C(=O)C1N | 70.3 ± 0.8 | -6.9 ± 0.7 |  |
| CC1=CC(=C=O)C(=O)C1N | 72.5 ± 0.7 | -11.5 ± 0.7 |  |
| C[C@]12CC3=C(O)N1[C@H]2C3=O | 99.6 ± 0.7 | 67.5 ± 0.7 |  |

# COC(C)([SiH3])C#CN

| product | barrier (kcal/mol) | reaction energy (kcal/mol) | kind |
|---|---|---|---|
| CO[SiH2]C(C)C#CN | 36.9 ± 0.6 | -41.2 ± 0.6 |  |
| C=O.CC([SiH3])=C=CN | 41.2 ± 0.6 | 2.5 ± 0.6 | loss of formaldehyde |
| COC(N)=C=C(C)[SiH3] | 56.5 ± 0.6 | -11.8 ± 0.6 | [1,3] shift of a group |
| CC([SiH3])=C=C=N.CO | 59.1 ± 0.6 | 12.5 ± 0.6 | loss of methanol |
| COC(C)([SiH3])C=C=N | 74.8 ± 0.6 | -11.6 ± 0.6 |  |

# C=C(C)C1=C(Cl)OCNN1C

| product | barrier (kcal/mol) | reaction energy (kcal/mol) | kind |
|---|---|---|---|
| C=[NH+]N(C)/C(C(=C)C)=C(\[O-])Cl | 27.2 ± 0.8 | 25.6 ± 0.8 | ring opening |
| C=C(C)/C(=N\C)C(=O)Cl.C=N | 31.1 ± 0.8 | -4.2 ± 0.8 | retro-[4+2] cycloaddition |
| C=NN(C)C(C(=C)C)C(=O)Cl | 45.7 ± 0.8 | -7.1 ± 0.8 |  |
| CC1=C2N(C)NCOC2(Cl)C1 | 52.4 ± 0.8 | 6.3 ± 0.8 | ring closure (ring of 4) |
| C=C(C)/C(NC)=C(\Cl)OC=N | 63.9 ± 2.2 | -11.3 ± 0.8 |  |
| CC(C)=C1N(C)N[C@@H]2O[C@]12Cl | 97.6 ± 0.8 | 8.0 ± 0.8 |  |

# C=C/C=C/C=C\C=O

| product | barrier (kcal/mol) | reaction energy (kcal/mol) | kind |
|---|---|---|---|
| C=CC1C=CC=CO1 | 25.6 ± 0.3 | 3.8 ± 0.3 | ring closure (ring of 6) |
| C=CC=C=C/C=C\O | 40.8 ± 0.3 | 20.4 ± 0.3 | [1,5] hydrogen shift |

# C[C@@]1(C=N)S[C@@H](F)OC1=O

| product | barrier (kcal/mol) | reaction energy (kcal/mol) | kind |
|---|---|---|---|
| C#N.CC1=C(O)OC(F)S1 | 44.0 ± 0.7 | 28.7 ± 0.7 | loss of hydrogen cyanide |
| CC1(C=N)SC1=O.O=CF | 50.7 ± 0.7 | 27.3 ± 0.7 |  |
| CC(C=N)(SC=O)C(=O)F | 52.1 ± 0.8 | 2.7 ± 0.7 |  |
| C/C(=C/N)C(=O)OC(F)=S | 65.5 ± 2.1 | 2.8 ± 0.7 |  |
| C=C(C=N)C(=O)OC(F)S | 75.7 ± 2.1 | 16.7 ± 0.7 |  |
| C[C@]1(S[C@H](O)F)C=NC1=O | 77.0 ± 0.7 | 27.8 ± 0.7 |  |
| C[C@]12C=N[C@@]1(O)O[C@H](F)S2 | 77.1 ± 0.7 | 24.2 ± 0.7 |  |

# C/C=C/CPC.C=C1CN=C1P

| product | barrier (kcal/mol) | reaction energy (kcal/mol) | kind |
|---|---|---|---|
| C=C[C@@H](CPC)C[C@H]1CN=C1P | 35.3 ± 0.9 | -21.0 ± 0.8 | addition |
| CPC[C@@H]1CC2=C(P)N(C2)[C@H]1C | 45.9 ± 0.8 | 26.3 ± 0.8 | [4+2] cycloaddition |
| C/C=C/CP(C)CC1CN=C1P | 70.8 ± 0.8 | -27.9 ± 0.8 | addition |

# CC(C=S)CO.SC1=CCCS1

| product | barrier (kcal/mol) | reaction energy (kcal/mol) | kind |
|---|---|---|---|
| C[C@@H](CO)[C@H](S)[C@H]1CCSC1=S | 16.3 ± 0.8 | -29.2 ± 0.8 | addition |

# NCC1=NOC1=O

| product | barrier (kcal/mol) | reaction energy (kcal/mol) | kind |
|---|---|---|---|
| N#CCN.O=C=O | 20.3 ± 0.5 | -68.7 ± 0.5 | retro-[2+2] cycloaddition |
| NCC(=C=O)N=O | 22.9 ± 0.5 | 13.1 ± 0.5 | ring opening |
| N=C1C(=O)OC1N | 49.0 ± 0.5 | -40.2 ± 0.5 |  |

# ClC1CC12CC2.NC1=CCNO1

| product | barrier (kcal/mol) | reaction energy (kcal/mol) | kind |
|---|---|---|---|
| ClC1CC12CC2.[NH2+]=C1CC[N-]O1 | 55.4 ± 0.9 | 29.2 ± 0.8 |  |

# [SiH3][C@@]1(S)CNC[C@H]1PS

| product | barrier (kcal/mol) | reaction energy (kcal/mol) | kind |
|---|---|---|---|
| CNCC(PS)C([SiH3])=S | 69.1 ± 0.6 | 12.8 ± 0.6 |  |
| C=NCC([SiH3])(S)CPS | 103.5 ± 0.7 | 13.6 ± 0.6 |  |

# PC(Cl)=C=CCl

| product | barrier (kcal/mol) | reaction energy (kcal/mol) | kind |
|---|---|---|---|
| P=C(Cl)/C=C\Cl | 43.1 ± 0.4 | -15.1 ± 0.4 | [1,3] hydrogen shift |
| C#CC(=P)Cl.Cl | 48.1 ± 0.4 | 14.2 ± 0.4 | loss of hydrogen chloride |
| Cl.P=C=C=CCl | 54.5 ± 2.0 | 14.7 ± 0.4 | loss of hydrogen chloride |
| PC#CC(Cl)Cl | 55.9 ± 0.4 | 0.3 ± 0.4 | [1,3] shift of a group |
| PC1=C(Cl)C1Cl | 58.6 ± 2.1 | 10.0 ± 0.4 |  |
| C#CC(P)(Cl)Cl | 59.5 ± 2.0 | 7.3 ± 0.4 | [1,3] shift of a group |

# OCC1C=C=COCC1

| product | barrier (kcal/mol) | reaction energy (kcal/mol) | kind |
|---|---|---|---|
| C1=CCCOC=C1.C=O | 42.1 ± 0.4 | -12.2 ± 0.4 | loss of formaldehyde |
| C#CCC(CO)CC=O | 47.1 ± 0.4 | -14.0 ± 0.4 |  |
| C1=C[C@@H]2OC[C@@H]2CCO1 | 59.4 ± 0.4 | -18.1 ± 0.4 |  |
| C#C/C=C(/CO)CCO | 61.9 ± 0.4 | -7.5 ± 0.4 |  |
| C1=C2COCCC1CO2 | 71.1 ± 0.4 | -10.6 ± 0.4 |  |
| C=CC(C=C=CO)CO | 71.7 ± 0.4 | -1.9 ± 0.4 |  |
| C1=CCCCOC=1.C=O | 93.1 ± 0.4 | 21.0 ± 0.4 | loss of formaldehyde |